Easiest reactions found, calculated (electronic energies, gas phase; products apart; closed-shell steps only; machine-learned potential, ±0.4 kcal/mol)

Start: CN(C)CCO

| product | barrier (kcal/mol) | reaction energy (kcal/mol) |
|---|---|---|
| C=CO.CNC | 71.0 | 18.6 |
| C=CN(C)C.O | 74.2 | 8.5 |
| CN1CCOC1.[H][H] | 80.4 | 26.6 |
| CNCCOC | 83.7 | 9.4 |
| CN(C)CC=O.[H][H] | 93.8 | 27.2 |
| C=O.CN(C)C | 95.1 | 21.4 |